Lowest calculated barriers found (gas phase, no zero-point energy; relative to separate molecules; products apart, ions in contact; closed-shell steps only)

[NH2+]=C(CF)Cc1ccccc1

| product | barrier (kJ/mol) | reaction energy (kJ/mol) |
|---|---|---|
| F.c1ccc(CC2=[NH+]C2)cc1 | 368 ± 3 | 181 ± 3 |
| FC/C=[NH+]/Cc1ccccc1 | 383 ± 3 | 41 ± 3 |
| CF.[NH+]#CCc1ccccc1 | 440 ± 3 | 113 ± 3 |

FC[Si@@]1(C#CBr)OC[SiH2][C@@H]1Cl

| product | barrier (kJ/mol) | reaction energy (kJ/mol) |
|---|---|---|
| F[Si@@]1(CC#CBr)OC[SiH2][C@@H]1Cl | 204 ± 3 | -212 ± 3 |
| Cl.FC[Si]1(C#CBr)C=[SiH]CO1 | 309 ± 9 | 110 ± 3 |

CC(C)(Cl)N=N.Cc1[nH+][c-]co1

| product | barrier (kJ/mol) | reaction energy (kJ/mol) |
|---|---|---|
| CC(C)(Cl)N1N[C@@]2(C)N[C][C@@H]1O2 | 65 ± 4 | -70 ± 4 |

NC[SiH](N)COCS

| product | barrier (kJ/mol) | reaction energy (kJ/mol) |
|---|---|---|
| C=S.NC[SiH](N)CO | 166 ± 2 | 75 ± 2 |
| COCS[SiH](N)CN | 233 ± 2 | -82 ± 2 |
| COCS.N=[SiH]CN | 347 ± 2 | 207 ± 2 |
| NC[SiH](N)COC=S.[H][H] | 359 ± 2 | 85 ± 2 |
| COCS.N/C=[SiH]\N | 384 ± 2 | 197 ± 2 |

C=C1CC(C#N)=C1N

| product | barrier (kJ/mol) | reaction energy (kJ/mol) |
|---|---|---|
| C=C1CC(=C=N)C1=N | 235 ± 2 | 115 ± 2 |
| C[C@@]12C[C@]1(C#N)C2=N | 325 ± 2 | 104 ± 2 |
| C=C1CC(C#N)C1=N | 342 ± 2 | 16 ± 2 |
| CC1=CC(C#N)=C1N | 375 ± 2 | 125 ± 2 |
| C#CC/C(C#N)=C/N | 458 ± 2 | 42 ± 2 |

C/C=N\C(=O)C(C)C

| product | barrier (kJ/mol) | reaction energy (kJ/mol) |
|---|---|---|
| C=C/N=C(\O)C(C)C | 137 ± 2 | 30 ± 2 |
| C=CC.CCN=C=O | 220 ± 2 | 62 ± 2 |
| C/C=N\C(O)=C(C)C | 300 ± 2 | 62 ± 2 |
| C/C=N\[C@@]1(O)C[C@@H]1C | 318 ± 9 | 125 ± 2 |
| C=CN=C=O.CCC | 321 ± 2 | 58 ± 2 |

CCC1=NCCCC1C

| product | barrier (kJ/mol) | reaction energy (kJ/mol) |
|---|---|---|
| C=C.C=N/C(=C/C)CC | 280 ± 3 | 204 ± 3 |
| C=C[C@@H](C)[C@H](CC)N=C | 383 ± 3 | 106 ± 3 |
| C=C[C@@H](C)[C@@H](CC)N=C | 398 ± 3 | 109 ± 3 |
| C=N/C(CC)=C(/C)CC | 451 ± 3 | 98 ± 3 |

C/C(N)=C1\CNC1N=O

| product | barrier (kJ/mol) | reaction energy (kJ/mol) |
|---|---|---|
| C/C([NH-])=C1\CNC1[NH+]=O | 193 ± 9 | 104 ± 9 |